[R]c1cc[nH]n1 ([1,2] hydrogen shift): computed barriers for 37 substituents R (gas phase, no zero-point energy; closed-shell steps only; lowest routes found; machine-learned potential, ±0.6 kcal/mol)

R = cyclobutyl: c1cc(C2CCC2)n[nH]1 → [C-]1=CC(C2CCC2)=N[NH2+]1

R,barrier relative to R = H / kcal/mol,reaction energy / kcal/mol
amino,-4.6,+62.0
methoxy,-3.5,+63.4
methylthio,-2.0,+65.8
cyclopropyl,-1.8,+67.7
fluoro,-1.3,+67.2
ethyl,-1.2,+68.1
acetamido,-1.2,+68.0
tert-butyl,-1.2,+68.1
methyl,-1.1,+68.0
trifluoromethoxy,-1.1,+67.1
4-methoxyphenyl,-0.9,+68.5
allyl,-0.6,+68.6
hydroxy,-0.6,+64.2
4-methylphenyl,-0.6,+69.1
phenyl,-0.3,+69.5
hydroxymethyl,-0.3,+68.9
isopropenyl,-0.2,+69.2
4-fluorophenyl,-0.1,+69.6
vinyl,-0.1,+69.4
cyclobutyl,0.0,+68.3
bromo,0.0,+69.3
H,0.0,+70.4
2-hydroxyethyl,0.0,+69.0
aminomethyl,+0.1,+68.9
trimethylsilyl,+0.2,+70.1
methoxymethyl,+0.3,+70.5
fluoromethyl,+0.6,+70.9
4-(trifluoromethyl)phenyl,+0.7,+70.8
4-pyridyl,+0.9,+71.3
cyanomethyl,+1.0,+71.3
dihydroxyboryl,+2.0,+73.1
difluoromethyl,+2.2,+72.9
carbamoyl,+2.8,+74.3
methoxycarbonyl,+2.9,+74.6
acetyl,+3.3,+74.7
formyl,+3.9,+75.4
carboxy,+5.0,+76.0
(R = H: 88.7 kcal/mol)